Calculated relative energies of isomers, kcal/mol (gas phase, electronic energies; best shapes found; ±0.7 kcal/mol)

O=NC(O)CCCO  0.0
O=NC(CO)CCO  5.1
O=NOCCCCO  9.9

O=CCCCP(=O)(O)O  0.0
O=P(O)(O)CC/C=C/O  9.4
OP1(O)(O)CCC=CO1  18.9
O=C1CCCP1(O)(O)O  30.6
OC1CCC=P(O)(O)O1  38.9
O=CCCC=P(O)(O)O  40.9
O=CCC1CP1(O)(O)O  56.6

CCC/C(=C/N)CC  0.0
CC/C=C(\CC)CN  4.1
CC[C@]1(CN)C[C@@H]1C  9.8

FC(F)(F)/N=C1/CCCO1  0.0
N#CCCCOC(F)(F)F  0.5
FC(F)(F)OC1=NCCC1  1.3
FC(F)(F)OC1CC[C]N1  37.7

Cc1cc(CCCl)no1  0.0
CC(=O)/C=C1\NC1CCl  19.6
C=C1C=C(CCCl)NO1  30.9
C=C=CC(CCCl)N=O  66.5
C=C1C=C(CCCl)[N-][OH+]1  72.9

CC1=C(C)C(Cl)SC1  0.0
C=C(C)C(C)(Cl)C=S  22.5
C[C@@]1(Cl)[C@@H]2SC[C@@]21C  30.0

CC[C@H]1SC(F)=CC(=O)[C@@H]1C  0.0
C[C@@H]1[C@H]2CC[C@]1(O)C=C(F)S2  3.4
CCC1SC(F)=CC(O)=C1C  12.0
CC/C=C(\C)C(=O)CC(F)=S  14.8
C/C=C/C(C)C(=O)CC(F)=S  17.3
C/C=C(\CC)SC(F)C=C=O  30.3

C/C(S)=C(/C=S)N(C#N)N=S  0.0
CC(=S)/C(=C\S)N(C#N)N=S  0.2
CC(=C=CS)SN=C=NN=S  39.7

C=C(C)CCCP(C)C  0.0
C=CCCCCP(C)C  3.3
CP(C)CCCC1CC1  8.6

CP(C)(=O)CCCC(N)=O  0.0
CP(C)(=O)CCCC(=N)O  17.4
CP(C)(=O)CC/C=C(\N)O  27.1
CP(C)(O)=CCCC(N)=O  37.1
C=P(C)(O)CCCC(N)=O  42.4
CP1(C)=CCCC(N)(O)O1  55.2
CP1(C)(O)CC1CC(N)=O  64.2